Computed activation energies (gas phase, electronic energies; closed-shell steps only; from a machine-learned potential)

reactant: CC(Br)C(C)(C)ON
product: Br.C=CC(C)(C)ON
barrier: 55 ± 1 kcal/mol

reactant: CC(Br)C(C)(C)ON
product: C=C(C)C(C)Br.NO
barrier: 64 ± 1 kcal/mol

reactant: CC(Br)C(C)(C)ON
product: CC(C)(O)C(Br)CN
barrier: 79 ± 2 kcal/mol

---

reactant: C=C1O[C@@](C)(N)OO[C@H]1N
product: CC(=N)OOC(N)C(C)=O
barrier: 34 ± 1 kcal/mol

reactant: C=C1O[C@@](C)(N)OO[C@H]1N
product: C=C(O)C(N)OOC(C)=N
barrier: 39 ± 1 kcal/mol

reactant: C=C1O[C@@](C)(N)OO[C@H]1N
product: C[C@@]1(N)CC(=O)[C@H](N)OO1
barrier: 43 ± 1 kcal/mol

reactant: C=C1O[C@@](C)(N)OO[C@H]1N
product: C=C(N)OOC(N)C(=C)O
barrier: 48 ± 1 kcal/mol

---

reactant: C[C@H](C=N)[C@](C)(O)[C@@H](C)O
product: C/C=C\N.C=C(O)C(C)O
barrier: 62 ± 1 kcal/mol

reactant: C[C@H](C=N)[C@](C)(O)[C@@H](C)O
product: C/C(O)=C(/C)O.C/C=C/N
barrier: 68 ± 1 kcal/mol

reactant: C[C@H](C=N)[C@](C)(O)[C@@H](C)O
product: C=C([C@H](C)C=N)[C@@H](C)O.O
barrier: 73 ± 1 kcal/mol

reactant: C[C@H](C=N)[C@](C)(O)[C@@H](C)O
product: C.C[C@H](C=N)C(=O)[C@@H](C)O
barrier: 87 ± 1 kcal/mol

reactant: C[C@H](C=N)[C@](C)(O)[C@@H](C)O
product: CC(=O)C(C)C=N.CCO
barrier: 95 ± 1 kcal/mol

reactant: C[C@H](C=N)[C@](C)(O)[C@@H](C)O
product: CC[C@](C)(O)[C@@H](C)OC=N
barrier: 98 ± 1 kcal/mol

---

reactant: CCC/N=N\COCC
product: C=NNCCC.CC=O
barrier: 51 ± 1 kcal/mol

reactant: CCC/N=N\COCC
product: CCC=[N+]=[N-].CCOC
barrier: 58 ± 1 kcal/mol

reactant: CCC/N=N\COCC
product: C=N/N=C\CC.CCO
barrier: 60 ± 1 kcal/mol

reactant: CCC/N=N\COCC
product: C=C.C=NNCOCC
barrier: 63 ± 1 kcal/mol

reactant: CCC/N=N\COCC
product: C=N/N=C/OCC.CC
barrier: 71 ± 1 kcal/mol

---

reactant: C=C(OCO)C(N)CON
product: C=O.CC(=O)C(N)CON
barrier: 34 ± 1 kcal/mol

reactant: C=C(OCO)C(N)CON
product: C=C(O)C(N)CON.C=O
barrier: 51 ± 1 kcal/mol

reactant: C=C(OCO)C(N)CON
product: C[C@@]1(OCO)NOC[C@H]1N
barrier: 61 ± 1 kcal/mol

---

reactant: CC(O)C1=CPOCC1
product: C[C@@H](O)[C@H]1C=POCC1
barrier: 61 ± 1 kcal/mol

reactant: CC(O)C1=CPOCC1
product: C=C/C(=C\PO)C(C)O
barrier: 71 ± 1 kcal/mol

reactant: CC(O)C1=CPOCC1
product: C=CC1=CPOCC1.O
barrier: 77 ± 1 kcal/mol

reactant: CC(O)C1=CPOCC1
product: C1=CPOCC1.CC=O
barrier: 91 ± 1 kcal/mol

reactant: CC(O)C1=CPOCC1
product: C.O=CC1=CPOCC1
barrier: 93 ± 1 kcal/mol

reactant: CC(O)C1=CPOCC1
product: CC(O)/C(=C/P)CC=O
barrier: 93 ± 1 kcal/mol